Isomers, calculated energies in kJ/mol (electronic energies, gas phase; best shapes found; machine-learned potential, ±3 kJ/mol)

CC(S)/N=C(\N)CS  0
C/C(N)=[N+](/[S-])C(C)S  27
C=C(N)N(S)C(C)S  90
C=C([NH-])[NH+](S)C(C)S  276

[CH-]=C1OCCCC1Cl  0
[CH-]=C=C(Cl)CCCO  8
ClC1[C-]=COCCC1  18
C#CC(Cl)CCC[O-]  18

COC(C)=C=C1CSP1C  0
C=PSCC#CC(C)OC  71
COC1(C)C#CCSP1C  72
C=PC(=C=C(C)OC)CS  88

C=C(C)C(C)C(=O)S  0
C=C1CS[C@H](O)[C@H]1C  9
C=C(C)C(C)C(O)=S  12
C=C1C[C@](O)(S)[C@H]1C  96

O=c1sc(O)cn1C=S  0
O=C1CN=C(OC=S)S1  41
O=C1C=NC(OC=S)S1  57
Oc1cnc(OC=S)s1  84
O=C=C/N=C(\S)OC=S  180
OC=C=NC(=S)OC=S  261

C=[O+][B-](O)([OH+]C)C1CO1  0
COC[OH+]B(O)C1CO1  4
COC[OH+]/[B-](O)=C1\C[OH+]1  215

C[C@H]1CCC[Si@@H]1C  0
CC1CCC[SiH2]C1  17
C[C@H]1CC[SiH2][C@H]1C  41
C/C=C/CC[SiH2]C  86
C[SiH2]C[C@H]1C[C@@H]1C  110

CO/C([O-])=C(\Cl)CCCO  0
COC(=O)C(Cl)CCC[O-]  73
COC(=O)C(Cl)C[CH-]CO  173
COC(=O)C(Cl)CC[CH-]O  222

C[C@H]1CC[C@H](F)CC1=N  0
CC1=C(N)CC(F)CC1  8
C=C(F)CC(N)C(=C)C  127

C=C(C#CCN)CC(C)SN  0
C[C@@]1(C#CCN)C[C@H](SN)C1  19
CC(=C=C1CN1)CC(C)SN  88